Calculated relative energies of isomers, kcal/mol (gas phase, electronic energies; best shapes found; machine-learned potential, ±0.6 kcal/mol)

C=C1CCCC1(N)OCN  0.0
C=CC(N)(OCN)C(=C)C  16.7
C=C[C@@]1(OCN)C[C@@]1(C)N  29.2

---

CC(C)(SN)SC=O  0.0
CC1(C)SNC(O)S1  0.2
CC(C)(OC=S)SN  10.4

---

CC(=O)N1CS1  0.0
C=NOC(C)=S  24.9
CC12ON1CS2  41.6

---

C=C(Cl)C1(C#N)C=CNCN1  0.0
C=C(Cl)C1(C#N)CC=NN1C  9.5
C=NC(C#N)(CC=N)C(=C)Cl  11.3